Easiest reactions found, calculated (gas phase, electronic energies; products apart; machine-learned potential, ±3 kJ/mol)

From C=C(CO)[C@@]1(C)C[C@@]1(O)CO
→ C[C@]12C[C@@]1(O)CO[C@]2(C)CO: reaction energy -65 kJ/mol   Ea = 207 kJ/mol
→ C=C(CO)C(C)(C)C(=O)CO: reaction energy -78 kJ/mol   Ea = 285 kJ/mol
→ C=C(CO)C1(C)C/C1=C\O.O: reaction energy 86 kJ/mol   Ea = 347 kJ/mol
→ C=C(CO)C1(C)C=C1CO.O: reaction energy 164 kJ/mol   Ea = 352 kJ/mol
→ C=C[C@@]1(C)C[C@@]1(O)CO.C=O: reaction energy 86 kJ/mol   Ea = 391 kJ/mol


From CC(C)(Br)C(C)(O)OCO
→ CC(=O)C(C)(C)Br.OCO: reaction energy 42 kJ/mol   Ea = 191 kJ/mol
→ Br.CC(=O)C(C)(C)OCO: reaction energy 67 kJ/mol   Ea = 192 kJ/mol
→ C=O.CC(O)(O)C(C)(C)Br: reaction energy 63 kJ/mol   Ea = 199 kJ/mol
→ CC(C)(O)C(C)(Br)OCO: reaction energy 20 kJ/mol   Ea = 213 kJ/mol
→ C=C(OCO)C(C)(C)Br.O: reaction energy 88 kJ/mol   Ea = 304 kJ/mol
→ CC(=O)OCO.CC(C)Br: reaction energy -10 kJ/mol   Ea = 332 kJ/mol
→ C.CC(C)(Br)C(=O)OCO: reaction energy -10 kJ/mol   Ea = 356 kJ/mol


From C[C@@H]1[C@@H](OC#N)[C@H](C)N[C@@H]1O
→ CC1=C[C@@H](C)[C@@H](O)N1.N=C=O: reaction energy -49 kJ/mol   Ea = 154 kJ/mol
→ C[C@H](N)[C@H](OC#N)[C@@H](C)C=O: reaction energy 31 kJ/mol   Ea = 157 kJ/mol
→ C[C@@H]1N=C[C@H](C)[C@H]1OC#N.O: reaction energy 38 kJ/mol   Ea = 218 kJ/mol
→ C/C=C/C(C)/N=C\O.N#CO: reaction energy 101 kJ/mol   Ea = 275 kJ/mol
→ C[C@@H]1[NH2+][C@H](O)[C@H](C)[C-]1OC#N: reaction energy 249 kJ/mol   Ea = 300 kJ/mol
→ C[C@@H]1N[C@H](O)[C@@H]2CC(=N)O[C@H]21: reaction energy -19 kJ/mol   Ea = 373 kJ/mol


From C=NCOC(N)(N)CC
→ C=NCO.CCC(=N)N: reaction energy 45 kJ/mol   Ea = 159 kJ/mol
→ C=NCO.CC=C(N)N: reaction energy 82 kJ/mol   Ea = 180 kJ/mol
→ C=NCN.CCC(N)=O: reaction energy -18 kJ/mol   Ea = 217 kJ/mol
→ CCC1(N)NCNCO1: reaction energy -58 kJ/mol   Ea = 224 kJ/mol
→ C=NCOC(=N)CC.N: reaction energy 33 kJ/mol   Ea = 245 kJ/mol
→ C=NCOC(=N)N.CC: reaction energy 32 kJ/mol   Ea = 410 kJ/mol